Calculated reaction path (gas phase, electronic energies; ±0.6 kcal/mol)

NC[SiH](F)CCl → C[Si](F)(Cl)CN

Start (Å)
N -1.64 -0.62 -0.07
C -1.00 0.55 -0.69
Si 0.48 0.95 0.36
F 1.45 1.95 -0.40
C 1.44 -0.61 0.75
Cl 1.66 -1.59 -0.73
H -2.58 -0.74 -0.41
H -1.13 -1.46 -0.32
H -1.69 1.40 -0.64
H -0.73 0.42 -1.75
H 0.09 1.58 1.64
H 2.44 -0.38 1.13
H 0.92 -1.23 1.48

Saddle point (Å), 55.9 kcal/mol above the start
N -1.55 -0.77 -0.24
C -1.02 0.51 -0.74
Si 0.66 0.70 0.03
F 1.61 1.80 -0.59
C 1.27 -0.38 1.28
Cl 1.67 -1.19 -1.01
H -2.52 -0.87 -0.49
H -1.05 -1.53 -0.67
H -1.65 1.32 -0.38
H -0.95 0.59 -1.82
H 0.35 1.38 1.48
H 2.26 -0.25 1.73
H 0.61 -1.08 1.77

Product (Å), -46.7 kcal/mol from the start
N -1.58 -0.89 -0.46
C -0.95 0.40 -0.78
Si 0.82 0.37 -0.22
F 1.51 1.72 -0.67
C 1.06 0.13 1.58
Cl 1.75 -1.14 -1.24
H -2.56 -0.87 -0.67
H -1.17 -1.62 -1.03
H -1.46 1.18 -0.20
H -1.02 0.70 -1.83
H 0.63 0.97 2.13
H 2.12 0.07 1.83
H 0.56 -0.78 1.91

Bond lengths, start to saddle to product (Å; atoms in order): Si3-H11 1.47, 1.63, 2.44; C5-Cl6 1.80, 2.46, 3.18; Si3-Cl6 3.01, 2.38, 2.05; C5-H11 2.72, 1.99, 1.09


C=CSSC(C)=C=C(C)C → CC(=S)C(CC=S)=C(C)C ([3,3] sigmatropic shift)

Start (Å)
C 0.84 -1.93 -1.80
C 1.79 -2.54 -1.08
S 2.91 -1.83 0.07
S 2.47 0.16 0.04
C 1.02 0.25 1.09
C 1.17 -0.14 2.53
C -0.07 0.72 0.53
C -1.15 1.18 -0.05
C -2.17 0.26 -0.66
C -1.42 2.66 -0.16
H 0.23 -2.51 -2.48
H 0.67 -0.87 -1.72
H 1.95 -3.61 -1.16
H 1.54 -1.16 2.60
H 1.89 0.52 3.03
H 0.21 -0.07 3.04
H -2.27 0.47 -1.73
H -3.14 0.42 -0.20
H -1.89 -0.78 -0.53
H -2.37 2.90 0.32
H -1.50 2.95 -1.21
H -0.63 3.24 0.31

Saddle point (Å), 26.5 kcal/mol above the start
C 0.80 -1.30 -1.18
C 1.75 -2.01 -0.46
S 3.27 -1.36 -0.09
S 2.71 0.79 0.10
C 1.20 0.54 0.82
C 1.12 -0.03 2.21
C 0.14 0.26 -0.04
C -1.07 0.68 -0.36
C -2.08 -0.04 -1.21
C -1.52 2.04 0.12
H -0.13 -1.80 -1.40
H 1.15 -0.57 -1.90
H 1.46 -2.88 0.12
H 1.17 -1.13 2.16
H 1.94 0.32 2.82
H 0.17 0.23 2.68
H -2.01 0.28 -2.25
H -3.08 0.20 -0.87
H -1.96 -1.12 -1.17
H -2.39 1.95 0.76
H -1.81 2.66 -0.74
H -0.73 2.55 0.66

Product (Å), -7.6 kcal/mol from the start
C 1.03 -0.79 -1.29
C 1.30 -2.07 -0.55
S 2.76 -2.63 -0.15
S 2.30 2.05 -0.10
C 1.28 0.95 0.53
C 1.28 0.59 1.98
C 0.34 0.19 -0.35
C -0.99 0.36 -0.28
C -1.97 -0.40 -1.12
C -1.62 1.39 0.61
H 0.39 -1.00 -2.14
H 1.96 -0.36 -1.64
H 0.41 -2.61 -0.23
H 1.65 -0.43 2.09
H 1.91 1.26 2.56
H 0.26 0.59 2.38
H -2.40 0.25 -1.88
H -2.80 -0.74 -0.49
H -1.55 -1.27 -1.61
H -2.22 0.91 1.39
H -2.31 2.00 0.02
H -0.91 2.06 1.07

Bond lengths, start to saddle to product (Å; atoms in order): S3-S4 2.04, 2.23, 4.70; C1-C7 3.65, 2.04, 1.52